Isomers, calculated energies in kcal/mol (electronic energies, gas phase; best shapes found)

isomer,energy
C=C1CCC(C)P1C,0.0
C#CP(C)C(C)CC,28.3 ± 0.6
CC1CCCC#P1C,52.7 ± 0.6
C[C@H]1CC#P(C)[C@@H]1C,57.0 ± 0.6

---

isomer,energy
NCC(=O)C1CNOC1,0.0
C=C1CNOC1(O)CN,0.8 ± 0.7
C=C(CNO)C(=O)CN,7.6 ± 0.7
C/C(C[NH+]=O)=C(\[O-])CN,32.4 ± 2.1
C/C(C[NH+]=O)=C(/[O-])CN,41.6 ± 2.1